Easiest reactions found, calculated (gas phase, electronic energies; products apart; machine-learned potential, ±0.5 kcal/mol)

Start: CNC1(O)CON1
* CNC(=O)CON, Ea = 31.2 kcal/mol   energy change -26.8 kcal/mol
* CN.O=C1CON1, Ea = 40.9 kcal/mol   energy change 7.2 kcal/mol
* CNC1=NOC1.O, Ea = 47.9 kcal/mol   energy change 6.0 kcal/mol
* C/N=C1/CON1.O, Ea = 53.1 kcal/mol   energy change 12.1 kcal/mol